Addition, calculated (gas phase, no zero-point energy; relative to separate molecules; closed-shell steps only; machine-learned potential, ±0.8 kcal/mol)

barrier in kcal/mol
BO.CC(C)c1ccccn1 | CC(C)C1=CCC=CN1BO | 43.3
C=CC(=C)C.Fc1ccccn1 | C=CC(=C)CC1(F)CC=CC=N1 | 53.6
CN(S)C(N)F.N=C=C1COC1 | CN(S)C(F)[NH2+]C([NH-])=C1COC1 | 27.6
CC(=O)O.FCc1ccccn1 | C=C(O)OC1C=C(CF)N=CC1 | 67.2
Cl.Sc1ccccn1 | SC1(Cl)C=CCC=N1 | 41.0
C#[N+][O-].N#Cc1ccccn1 | N=C=C1N=CC=CC1C#[N+][O-] | 67.6
F.c1ccncc1 | FC1C=CC=NC1 | 66.2
C=C(N)CP.CN1N=C(C(=O)F)S1 | C=C(N)CPOC(F)C1=NN(C)S1 | 61.1
CC(=O)Oc1ccccn1.NO | CC(O)(ON)Oc1ccccn1 | 41.0
C#N.c1ccc(-c2cccs2)nc1 | N=CC1C=C=C(c2ccccn2)S1 | 91.8
COC(=O)c1ccccn1.Cl | COC(=O)C1=CC=CC(Cl)N1 | 10.6
FCc1ccccn1.c1ccoc1 | FCC1(c2ccco2)C=CCC=N1 | 52.1
F.OB(O)c1ccccn1 | OB(O)C1=NC(F)C=CC1 | 64.3
C=P.CCc1ccccn1 | C=PC1C=CCC(CC)=N1 | 41.9
NC(=S)CCCl.OC(S)(Cl)C=S | N/C(=C\CCl)SSCC(O)(S)Cl | 28.1